Calculated relative energies of isomers, kJ/mol (electronic energies, gas phase; best shapes found)

C=Cc1cnc[nH]1  0
C=CC1=NCN=C1  64 ± 2
C=C=C1C=NCN1  169 ± 2
C=C=C(C=N)N=C  227 ± 2
[C-]#[N+]CNC=C=C  260 ± 2
C=NC1C(=C)C1=N  313 ± 2

---

COC(=O)c1ccc(C(F)F)o1  0
COC(=O)C(=O)/C=C\C=C(F)F  79 ± 4
COC(=O)C=C=CC(=O)C(F)F  121 ± 4

---

N#CC(=N)CC(=O)C=N  0
C=C(C#N)/N=C(\O)C=N  5 ± 3
C=C(C#N)/N=C(/O)C=N  13 ± 3
N#CC1=NC(O)(C=N)C1  62 ± 3

---

C#CCOC(=O)CN(C)C  0
C=C=COC(=O)CN(C)C  2 ± 3
C#CCO/C(O)=C\N(C)C  121 ± 3
CN(C)CC1(O)C=C=CO1  192 ± 3

---

C=CCC1=C(C)N(P)CO1  0
C=C/C=C\[C-](C)[N+](=P)CO  68 ± 3
C/C(=C1\C=CC1)N(P)CO  74 ± 3
C=CC=C=C(C)N(P)CO  75 ± 3
CC/C=C\C#CN(P)CO  99 ± 3
C/C=C\C1=C(N(P)CO)C1  138 ± 3

---

[N-]=[N+]=NCC(=O)OCC=O  0
N=N/N=C\C(=O)OCC=O  79 ± 3
C=N/N=N\C(=O)OCC=O  85 ± 3

---

NC(=O)CC(=O)OCCO  0
NC(=O)CC1(O)OCCO1  18 ± 3
NC(=O)/C=C(\O)OCCO  42 ± 3
N/C(O)=C\C(=O)OCCO  47 ± 3
N=C(O)CC(=O)OCCO  59 ± 3
O=C1CC(O)(OCCO)N1  119 ± 3

---

CC(=O)c1ccc(C(C)(C)C)o1  0
CC(C)(C)c1ccc(CC=O)o1  35 ± 2
CC(C)(C)C1=CC/C(=C\C=O)O1  67 ± 2
CC(C)(C)c1ccc(C2CO2)o1  132 ± 2
CC(C)(C)C1=C=C/C(=C\CO)O1  345 ± 2

---

COC(=O)CCCl  0
COC(=O)C(C)Cl  6 ± 2
CO/C(O)=C/CCl  102 ± 2
CO/C(O)=C\CCl  114 ± 2
OC1(CCCl)CO1  121 ± 2

---

O=C1NCC1Cl  0
C=NCC(=O)Cl  30 ± 2
O=C(Cl)C1CN1  51 ± 2
C=N/C=C(\O)Cl  70 ± 2
C=[NH+]/C=C(\[O-])Cl  73 ± 2
O=C=CNCCl  82 ± 2
O[C@]1(Cl)[C@H]2CN21  185 ± 2
O/C(Cl)=C1\CN1  189 ± 2